Computed reactions, easiest found (electronic energies, gas phase; relative to separate molecules; machine-learned potential, ±3 kJ/mol)

Reactant: CSC1=C(Cl)C1.P[SiH]1CC1
Product: CS[C@@]1([Si]2(P)CC2)C[C@H]1Cl
Barrier: 151 kJ/mol
Reaction energy: -234 kJ/mol